Calculated reaction energies (gas phase, no zero-point energy; reactants and products apart; closed-shell steps only; machine-learned potential, ±0.6 kcal/mol)

**B/N=C\C(N)(CO)N(C)N**
→ B/N=C\C(=N)N(C)N.CO: ΔE = 11.1 kcal/mol  (loss of methanol)

* * *

**C[C@H]1C=CPN[C@@H]1NP**
→ CC(/C=C\PN)/C=N/P: ΔE = 15.0 kcal/mol
→ CC(/C=C\PN)/C=N\P: ΔE = 16.6 kcal/mol
→ C[C@H]1C=CP[N-][C@@H]1[NH2+]P: ΔE = 47.2 kcal/mol  ([1,3] hydrogen shift)

* * *

**C=C=C(F)C=N.CC(=O)C(O)O**
→ C=C1C(F)=CNOC1(C)C(O)O: ΔE = -5.7 kcal/mol  ([4+2] cycloaddition)
→ C=C=C(F)[C@H](N)O[C@@H](O)C(C)=O: ΔE = -15.9 kcal/mol  (addition)
→ C=CC(F)(C=N)OC(=C)C(O)O: ΔE = -17.9 kcal/mol  (addition)
→ C=C(OC(O)C(C)=O)/C(F)=C\N: ΔE = -34.9 kcal/mol  (addition)

* * *

**C=C(CC)CNC(C)F**
→ C=C(CC)C/N=C\C.F: ΔE = 17.1 kcal/mol  (loss of hydrogen fluoride)
→ CC[C@]1(C)CN[C@@H](F)C1: ΔE = -16.3 kcal/mol
→ C.C=C(CC)C/N=C/F: ΔE = 18.0 kcal/mol  (loss of methane)
→ C=CCC.C=NC(C)F: ΔE = 23.7 kcal/mol

* * *

**C=CCCC(=N)Br**
→ Br.C=CCCC#N: ΔE = 5.0 kcal/mol  (loss of hydrogen bromide)
→ Br.C=CCC=C=N: ΔE = 32.3 kcal/mol  (loss of hydrogen bromide)
→ NC1(Br)CC=CC1: ΔE = -8.3 kcal/mol
→ CC1CC=C(Br)N1: ΔE = -5.2 kcal/mol
→ BrC1CC=CCN1: ΔE = -5.0 kcal/mol
→ Br[C@]12CC[C@H]1CN2: ΔE = 21.0 kcal/mol

* * *

**CCNSN(C)O**
→ C=NSNCC.O: ΔE = -22.6 kcal/mol  (loss of water)

* * *

**CCOCC(P)B(C)C**
→ C=CP.CCOB(C)C: ΔE = -12.3 kcal/mol
→ CBC.CCOCC=P: ΔE = 38.1 kcal/mol
→ C=C(P)B(C)C.CCO: ΔE = 17.6 kcal/mol  (loss of ethanol)
→ C=C.CB(C)C(P)CO: ΔE = 20.1 kcal/mol  (loss of ethylene)
→ CCOC(P)CB(C)C: ΔE = 4.9 kcal/mol

* * *

**CC(C)N(O)CC=N**
→ CC(C)[N+]1([O-])CC1N: ΔE = 21.9 kcal/mol
→ CC(C)/N=C/C=N.O: ΔE = -28.0 kcal/mol  (loss of water)
→ CC(C)=NCC=N.O: ΔE = -27.0 kcal/mol  (loss of water)
→ CC(C)N1CC(N)O1: ΔE = 3.2 kcal/mol